Calculated reaction path (gas phase, no zero-point energy; ±3 kJ/mol)

C[C@@H](Br)O[C@@](C)(CF)N(C)C → CC=O.CN(C)C(C)(Br)CF (loss of acetaldehyde)

26
reactant, positions in Å
C -3.035 0.490 -0.223
C -1.924 -0.476 0.086
Br -2.395 -2.230 -0.792
O -0.751 0.045 -0.372
C 0.540 -0.520 -0.005
C 0.479 -1.373 1.257
C 0.984 -1.453 -1.136
F 0.744 -0.930 -2.391
N 1.467 0.572 0.168
C 1.145 1.440 1.293
C 1.673 1.388 -1.029
H -3.986 0.103 0.134
H -2.820 1.439 0.269
H -3.092 0.654 -1.296
H -1.890 -0.767 1.133
H 1.491 -1.690 1.498
H 0.082 -0.826 2.107
H -0.137 -2.255 1.094
H 0.429 -2.385 -1.071
H 2.053 -1.639 -1.034
H 1.896 2.226 1.340
H 1.185 0.896 2.232
H 0.160 1.914 1.194
H 2.421 2.141 -0.793
H 2.044 0.783 -1.848
H 0.757 1.891 -1.355

26
transition state, 73 kJ/mol above the reactant
C -3.418 0.274 -0.428
C -2.101 -0.203 0.095
Br -2.364 -2.649 -0.558
O -1.045 0.252 -0.400
C 0.813 -0.459 0.035
C 0.456 -1.265 1.242
C 0.850 -1.281 -1.224
F 0.892 -0.537 -2.382
N 1.507 0.649 0.187
C 1.392 1.383 1.445
C 2.109 1.401 -0.915
H -4.226 -0.355 -0.072
H -3.562 1.299 -0.074
H -3.403 0.278 -1.515
H -2.093 -0.629 1.100
H 1.364 -1.735 1.623
H 0.032 -0.651 2.031
H -0.262 -2.037 0.967
H -0.049 -1.900 -1.239
H 1.741 -1.915 -1.188
H 1.886 2.342 1.330
H 1.864 0.839 2.260
H 0.342 1.556 1.678
H 2.967 1.935 -0.514
H 2.439 0.736 -1.698
H 1.394 2.111 -1.326

26
product, -15 kJ/mol relative to the reactant
C -3.152 1.633 -0.824
C -2.444 1.794 0.484
Br -1.300 -1.568 0.219
O -1.456 2.474 0.644
C 0.929 -1.264 0.112
C 1.402 -2.074 1.292
C 1.118 -1.952 -1.223
F 2.473 -1.926 -1.537
N 1.205 0.060 0.137
C 1.155 0.744 1.422
C 0.845 0.855 -1.027
H -3.149 0.575 -1.093
H -4.193 1.938 -0.713
H -2.668 2.223 -1.596
H -2.877 1.238 1.332
H 2.489 -1.997 1.355
H 0.959 -1.732 2.220
H 1.126 -3.115 1.148
H 0.572 -1.460 -2.022
H 0.803 -2.987 -1.146
H 1.391 1.790 1.268
H 1.883 0.317 2.106
H 0.155 0.678 1.858
H 1.457 0.573 -1.882
H -0.213 0.723 -1.270
H 1.017 1.902 -0.803

Bond lengths, start to saddle to product (Å; atoms in order): C2–Br3 2.02, 2.55, 3.56; O4–C5 1.46, 2.04, 4.47; Br3–C5 3.49, 3.91, 2.25